Calculated reactions (electronic energies, gas phase; relative to separate molecules; closed-shell steps only; ±3 kJ/mol)

C=CCC[Si](C)(C)Cl.NO

| product | barrier (kJ/mol) | kind |
|---|---|---|
| CC(CC[Si](C)(C)Cl)NO | 211 | addition |
| CC(CC[Si](C)(C)Cl)ON | 218 | addition |

* * *

CC(C)C[Si](C)(C)Cl.NO

| product | barrier (kJ/mol) | kind |
|---|---|---|
| CC(C)C.C[Si](C)(Cl)ON | 169 |  |
| C.CC(C)C[Si](C)(Cl)ON | 176 |  |

* * *

CCC[Si](C)(C)Cl.NO

| product | barrier (kJ/mol) | kind |
|---|---|---|
| CCC.C[Si](C)(Cl)ON | 181 |  |

* * *

C[Si](C)(Cl)CBr.NO

| product | barrier (kJ/mol) | kind |
|---|---|---|
| C[Si](C)(CBr)ON.Cl | 104 |  |
| CBr.C[Si](C)(Cl)ON | 169 |  |
| C[Si](C)(Cl)C[NH2+]O.[Br-] | 195 | substitution at carbon |
| C.C[Si](Cl)(CBr)NO | 231 |  |

* * *

C[Si](C)(C)Cl.NO

| product | barrier (kJ/mol) | kind |
|---|---|---|
| C.C[Si](C)(Cl)ON | 192 |  |
| C.C[Si](C)(Cl)NO | 242 |  |

* * *

C[Si](C)(Cl)CS(C)(=O)=O.NO

| product | barrier (kJ/mol) | kind |
|---|---|---|
| C[Si](C)(Cl)CS(C)(=O)(O)NO | 232 | addition |

* * *

C[Si](C)(Cl)CO.NO

| product | barrier (kJ/mol) | kind |
|---|---|---|
| C[Si](C)(CO)ON.Cl | 103 |  |
| C.C[Si](Cl)(CO)ON | 168 |  |
| C[Si](C)(Cl)CNO.O | 330 |  |

* * *

CC#CC[Si](C)(C)Cl.NO

| product | barrier (kJ/mol) | kind |
|---|---|---|
| CC#CC.C[Si](C)(Cl)NO | 232 |  |
| C/C(=C\C[Si](C)(C)Cl)ON | 234 | addition |
| C.CC#CC[Si](C)(Cl)NO | 245 |  |